Isomers by computed energy, kJ/mol (gas phase, electronic energies; best shapes found; from a machine-learned potential, ±4 kJ/mol)

C/[N+]([O-])=C/c1ccc(C#N)cc1  0
CN1C=C2C=CC(C#N)=CC2O1  124
C=[N+](O)[CH-]c1ccc(C#N)cc1  140
[CH]N(C)Oc1ccc(C#N)cc1  203

C=CC(C)(N)/C(Cl)=N/C  0
C=N[C@]1(Cl)[C@@H](C)[C@]1(C)N  40
C=[C-]C(C)([NH3+])/C(Cl)=N/C  271